Lowest calculated barriers found (gas phase, no zero-point energy; reactants and products apart; closed-shell steps only; from a machine-learned potential)

Reactions of CBC1(Cl)ON1C

| product | reaction energy (kJ/mol) | barrier (kJ/mol) |
|---|---|---|
| C[BH-](Cl)C1=[N+](C)O1 | -17 ± 2 | 4 ± 2 |
| CBO/C(Cl)=N/C | -337 ± 2 | 75 ± 2 |

---

Reactions of C/C(O)=C1\BCCOC1

| product | reaction energy (kJ/mol) | barrier (kJ/mol) |
|---|---|---|
| C/C(O)=C1\[BH2-]CC=[O+]C1 | +116 ± 3 | 145 ± 3 |
| C=C(BCCO)C(C)=O | +39 ± 3 | 146 ± 3 |
| C=CB/C(CO)=C(\C)O | +33 ± 3 | 246 ± 3 |
| C=C(BCC=O)C(C)O | +43 ± 3 | 290 ± 3 |
| C.O=C=C1BCCOC1 | +33 ± 3 | 357 ± 3 |
| C=C=C1BCCOC1.O | +137 ± 3 | 360 ± 3 |

---

Reactions of C[C@@]12CCC[C@H]1OCN2

| product | reaction energy (kJ/mol) | barrier (kJ/mol) |
|---|---|---|
| [CH2-]/[NH+]=C(\C)CCCC=O | +117 ± 3 | 154 ± 3 |
| C.C1CC2=NCOC2C1 | +8 ± 3 | 332 ± 9 |
| CC1=CCCC1OCN | -21 ± 3 | 344 ± 3 |
| CC1(NCO)C=CCC1 | -12 ± 3 | 417 ± 3 |
| CCCC1OCN=C1C | -48 ± 3 | 424 ± 3 |

---

Reactions of Cc1ccc(/C=C/[O-])cc1

| product | reaction energy (kJ/mol) | barrier (kJ/mol) |
|---|---|---|
| Cc1ccc(/[C-]=C/O)cc1 | +161 ± 2 | 260 ± 2 |

---

Reactions of Br/C=C1/C=CO1

| product | reaction energy (kJ/mol) | barrier (kJ/mol) |
|---|---|---|
| O=CC=C=CBr | -63 ± 2 | 122 ± 2 |
| C#C.O=C=CBr | +79 ± 2 | 295 ± 2 |
| Brc1ccco1 | -178 ± 2 | 396 ± 2 |

---

Reactions of CC#CC(=S)C(C)(O)OC

| product | reaction energy (kJ/mol) | barrier (kJ/mol) |
|---|---|---|
| C=O.CC#C/C(S)=C(\C)O | +66 ± 3 | 164 ± 3 |
| CC#CC(=S)C(C)=O.CO | +59 ± 3 | 205 ± 3 |
| C=O.CC=C=C(S)C(C)=O | +33 ± 3 | 234 ± 3 |
| C=C=C=C(S)C(C)(O)OC | +60 ± 3 | 237 ± 3 |
| C=C(O)OC.CC=C=C=S | +112 ± 3 | 257 ± 3 |
| CC#CC=S.COC(C)=O | +5 ± 3 | 294 ± 9 |
| C/C=C1/OC(C)(OC)C1=S | -29 ± 3 | 333 ± 3 |
| C.CC#CC(=S)C(=O)OC | +14 ± 3 | 378 ± 3 |

---

Reactions of N#CSSC1=CCC(=O)O1

| product | reaction energy (kJ/mol) | barrier (kJ/mol) |
|---|---|---|
| O=C1CC(N=C=S)C(=S)O1 | -37 ± 3 | 74 ± 3 |
| O=C1CC2C(=O)SSC2=N1 | -75 ± 3 | 239 ± 3 |
| N#CSSC(=O)/C=C\C=O | +61 ± 3 | 258 ± 3 |
| N#CSSc1ccc(O)o1 | +29 ± 3 | 312 ± 3 |

---

Reactions of CCN(C)COC

| product | reaction energy (kJ/mol) | barrier (kJ/mol) |
|---|---|---|
| C=C.CNCOC | +86 ± 2 | 286 ± 2 |
| C=O.CCN(C)C | +52 ± 2 | 289 ± 2 |

---

Reactions of C1=NSCNC1.CNC1=C(F)C1

| product | reaction energy (kJ/mol) | barrier (kJ/mol) |
|---|---|---|
| CN[C@@]1(N2CC=NSC2)C[C@H]1F | -192 ± 4 | 167 ± 9 |
| CN(C1=C(F)C1)C1CNCSN1 | -46 ± 4 | 194 ± 4 |

---

Reactions of CC[SiH](CC=O)OC

| product | reaction energy (kJ/mol) | barrier (kJ/mol) |
|---|---|---|
| C=CO[SiH](CC)OC | -64 ± 2 | 122 ± 2 |
| C=C=O.CC[SiH2]OC | +138 ± 2 | 237 ± 2 |
| CC[SiH](/C=C\O)OC | +23 ± 2 | 255 ± 2 |
| C=O.C=[Si](CC)OC | +217 ± 2 | 273 ± 2 |

---

Reactions of CB1[C@@H](C)N[C@H](C)[C@H]1F

| product | reaction energy (kJ/mol) | barrier (kJ/mol) |
|---|---|---|
| C[BH-]1CC=[NH+]C(C)C1F | +47 ± 3 | 123 ± 3 |
| C/C=N/C(C)B(C)CF | +33 ± 3 | 219 ± 3 |
| CC1[NH2+]C2C[B-]2(C)C1F | +104 ± 3 | 255 ± 3 |
| CB1C[C@H](CF)N[C@@H]1C | -18 ± 3 | 315 ± 3 |

---

Reactions of CC1(CO)CN=C1N

| product | reaction energy (kJ/mol) | barrier (kJ/mol) |
|---|---|---|
| C=O.CC1=C(N)NC1 | +148 ± 2 | 162 ± 2 |
| C=N/C(N)=C(\C)CO | +29 ± 2 | 182 ± 2 |
| CC1(CO)CNC1=N | -9 ± 2 | 257 ± 2 |
| CC1(O)CN=C(N)C1 | -107 ± 2 | 379 ± 2 |
| CC(CO)CN=C=N | -12 ± 2 | 382 ± 2 |
| C=O.CC1CN=C1N | +93 ± 2 | 399 ± 2 |